Calculated barriers (electronic energies, gas phase; relative to separate molecules; closed-shell steps only; ±0.03 eV)

{"reactant": "C=COC.O=S(=O)(Cl)CCl", "reactions_ev": [{"product": "COC(C)OS(=O)(Cl)=CCl", "barrier": 1.87, "type": "addition"}, {"product": "COCCOS(=O)(Cl)=CCl", "barrier": 2.73, "type": "addition"}, {"product": "C=COS(=O)(Cl)(CCl)OC", "barrier": 4.04}]}

---

{"reactant": "C=CC(=C)C.O=S(=O)(Cl)CC1CO1", "reactions_ev": [{"product": "C=C(C)C(C)OS(=O)(Cl)=CC1CO1", "barrier": 2.44, "type": "addition"}, {"product": "CC1=CC[O+]=S(=O)(CC2CO2)C1.[Cl-]", "barrier": 2.59}, {"product": "C=C(C)CCOS(=O)(Cl)=CC1CO1", "barrier": 2.82, "type": "addition"}]}

---

{"reactant": "CC(=C=O)C(C)CC=N", "reactions_ev": [{"product": "C=CNC(=O)/C(C)=C/C", "barrier": 1.67, "type": "[3,3] sigmatropic shift"}, {"product": "C=CNC(=O)/C(C)=C\\C", "barrier": 1.79, "type": "[3,3] sigmatropic shift"}, {"product": "C=CC(C)=C=O.C=CN", "barrier": 2.61}, {"product": "C=CCC=N.CC#CO", "barrier": 3.1}]}